Computed reactions and their energies (electronic energies, gas phase; reactants and products apart; closed-shell steps only; ±0.6 kcal/mol)

{
 "reactant": "C#CN(N)CSC",
 "reactions_kcal_mol": [
  {
   "product": "CC1[C]N(N)CS1",
   "reaction_energy": -16.3
  }
 ]
}

{
 "reactant": "C[C@@]1(S)SCC[C@H]1O",
 "reactions_kcal_mol": [
  {
   "product": "CC(=S)C(O)CCS",
   "reaction_energy": 12.3
  },
  {
   "product": "CC1(S)C=CCS1.O",
   "reaction_energy": 14.1,
   "type": "loss of water"
  },
  {
   "product": "C/C(S)=C(/O)CCS",
   "reaction_energy": 11.6
  },
  {
   "product": "CC(=S)SCCCO",
   "reaction_energy": 10.3
  }
 ]
}

{
 "reactant": "CC(NO)PC=C=O",
 "reactions_kcal_mol": [
  {
   "product": "CC1PC=C([O-])[NH+]1O",
   "reaction_energy": -6.0,
   "type": "ring closure (ring of 5)"
  },
  {
   "product": "C/C=N/O.O=CC=P",
   "reaction_energy": 14.4
  },
  {
   "product": "CC(NO)/P=C/C=O",
   "reaction_energy": 4.2,
   "type": "[1,3] hydrogen shift"
  },
  {
   "product": "CC1NOC(=O)CP1",
   "reaction_energy": -26.1
  },
  {
   "product": "CC=N.O=C=CPO",
   "reaction_energy": -33.3
  },
  {
   "product": "CC(=N)PC=C=O.O",
   "reaction_energy": -29.5,
   "type": "loss of water"
  },
  {
   "product": "C=CNO.O=CC=P",
   "reaction_energy": 29.0
  }
 ]
}

{
 "reactant": "NC(O)(O)PO.Nc1cocn1",
 "reactions_kcal_mol": [
  {
   "product": "NC(O)(O)P(O)C1(N)COC=N1",
   "reaction_energy": -17.9,
   "type": "addition"
  },
  {
   "product": "N[C@@H]1N=CO[C@H]1P(O)C(N)(O)O",
   "reaction_energy": -18.1,
   "type": "addition"
  }
 ]
}

{
 "reactant": "C#C[C@@H](C#CCl)[C@@H](N)F",
 "reactions_kcal_mol": [
  {
   "product": "C#CC=C=CCl.N=CF",
   "reaction_energy": 12.1
  },
  {
   "product": "C=C=CC#CCl.N=CF",
   "reaction_energy": 15.2
  },
  {
   "product": "C#CC(C#CCl)C=N.F",
   "reaction_energy": 17.6,
   "type": "loss of hydrogen fluoride"
  }
 ]
}

{
 "reactant": "CC1=CCC1Cl.O/C=C(\\O)CO",
 "reactions_kcal_mol": [
  {
   "product": "C[C@@]1([C@H](O)C(=O)CO)CC[C@H]1Cl",
   "reaction_energy": -36.9,
   "type": "addition"
  },
  {
   "product": "C[C@@]1([C@H](O)/C(O)=C/O)CC[C@H]1Cl",
   "reaction_energy": -25.9,
   "type": "addition"
  }
 ]
}

{
 "reactant": "CN(O)C1=NNC1",
 "reactions_kcal_mol": [
  {
   "product": "C=C(N=N)N(C)O",
   "reaction_energy": -5.7,
   "type": "ring opening"
  },
  {
   "product": "CN(O)C1[CH-][NH+]=N1",
   "reaction_energy": 29.5,
   "type": "[1,2] hydrogen shift"
  }
 ]
}

{
 "reactant": "CC1=C=CS[BH-]2C1[S+]2C",
 "reactions_kcal_mol": [
  {
   "product": "CSB/C=C(/C)C1=CS1",
   "reaction_energy": 9.0
  }
 ]
}

{
 "reactant": "CC1(C)C=C(S)CC1",
 "reactions_kcal_mol": [
  {
   "product": "CC1(C)CCC(=S)C1",
   "reaction_energy": -2.8
  },
  {
   "product": "CCC(C)(C)C=C=S",
   "reaction_energy": 18.6
  },
  {
   "product": "C.CC1=CC(S)=CC1",
   "reaction_energy": 16.5,
   "type": "loss of methane"
  },
  {
   "product": "C[C@@]12CC[C@@H](S)[C@@H]1C2",
   "reaction_energy": 12.7
  }
 ]
}

{
 "reactant": "C/C=C(\\Cl)C(C)=C=O",
 "reactions_kcal_mol": [
  {
   "product": "CC1=C(Cl)C(C)C1=O",
   "reaction_energy": -3.1,
   "type": "ring closure (ring of 4)"
  },
  {
   "product": "C=CC1(Cl)C(C)=C1O",
   "reaction_energy": 36.2
  },
  {
   "product": "C=C(C=O)/C(Cl)=C/C",
   "reaction_energy": -0.6,
   "type": "[1,3] hydrogen shift"
  },
  {
   "product": "C=C/C(Cl)=C(\\C)C=O",
   "reaction_energy": -0.5,
   "type": "[1,5] hydrogen shift"
  },
  {
   "product": "CC#CCl.CC#CO",
   "reaction_energy": 76.1
  }
 ]
}

{
 "reactant": "C=C(C)CC(C)(C=N)CC",
 "reactions_kcal_mol": [
  {
   "product": "C=C1CNCC(C)(CC)C1",
   "reaction_energy": -8.5
  },
  {
   "product": "CCC1(C)C=NC(C)(C)C1",
   "reaction_energy": -19.5
  },
  {
   "product": "C#N.C=C(C)CC(C)CC",
   "reaction_energy": 8.4,
   "type": "loss of hydrogen cyanide"
  }
 ]
}

{
 "reactant": "CN=C=NC(C=O)NC",
 "reactions_kcal_mol": [
  {
   "product": "C/N=C1/N=C(NC)CO1",
   "reaction_energy": -24.6
  },
  {
   "product": "C/N=C/C=O.CN=C=N",
   "reaction_energy": 13.3
  },
  {
   "product": "CN=C=N/C=N\\C.[C-]#[O+].[H][H]",
   "reaction_energy": 26.8
  },
  {
   "product": "C/N=C\\C=O.CN=C=N",
   "reaction_energy": 19.9
  }
 ]
}